[1,3] hydrogen shift, calculated barrier and reaction energy (electronic energies, gas phase; closed-shell steps only; machine-learned potential)

(barrier, reaction energy; kcal/mol)
C=NSCN=S>>C=NS/C=N/S  49.7 ± 2.0  -18.3 ± 2.0
CC(=O)[NH+]1CC1CCO>>C=C(O)[NH+]1CC1CCO  86.8 ± 0.7  13.8 ± 0.6
C/C(=N\O)C(N)N>>CC(N=O)C(N)N  83.6 ± 0.5  18.0 ± 0.5
O=CC1=C(N=O)S1>>O=C=C1[SH+]/C1=N/[O-]  40.1 ± 2.1  26.0 ± 2.1
C=[N+](C)C[N+](=O)[O-]>>C=[N+](C)/C=[N+](\[O-])O  56.0 ± 0.5  3.7 ± 0.5
C[C@@]1(C=S)CC[C@@H](O)C1=O>>CC1(C=S)CCC(O)=C1O  84.7 ± 0.7  8.6 ± 0.7
CNCPNC>>CN[P-]C[NH2+]C  45.5 ± 0.4  33.8 ± 0.4
C#CP(C)NC(N)=S>>C#CP(C)/N=C(\N)S  35.4 ± 0.6  12.2 ± 0.6
C=[N+](C)CC=O>>C=[N+](C)/C=C/O  66.8 ± 0.5  2.0 ± 0.4
CCC/C(OC)=C(/C)N>>CCCC(OC)C(C)=N  67.1 ± 0.6  -4.6 ± 0.6